Easiest reactions found, calculated (gas phase, electronic energies; relative to separate molecules; products apart, ions in contact; closed-shell steps only; from a machine-learned potential)

reaction, barrier, reaction energy (kcal/mol)
C=NC/N=C/Cl.CS/N=C/N=O>>C=NC(/N=C/Cl)O/N=C\NSC,32.6 ± 2.2,-34.2 ± 2.2
CN[C@@H](Br)C[C@@H](C)N>>C/[NH+]=C/CC(C)N.[Br-],17.1 ± 0.6,+5.9 ± 0.6
CN[C@@H](Br)C[C@@H](C)N>>C/C=C/C(Br)NC.N,70.1 ± 0.6,+16.0 ± 0.6
CN[C@@H](Br)C[C@@H](C)N>>C=CCC(Br)NC.N,74.3 ± 0.6,+17.7 ± 0.6
CN[C@@H](Br)C[C@@H](C)N>>C.CNC(Br)CC=N,86.4 ± 2.1,+19.2 ± 0.6
CC1C=CC1(N)N>>C/C=C/C=C(N)N,29.3 ± 0.5,-18.2 ± 0.5
CC1C=CC1(N)N>>C/C=C\C=C(N)N,32.5 ± 0.5,-17.8 ± 0.5
CC1C=CC1(N)N>>C=CC(C)C(=N)N,50.0 ± 0.5,-21.4 ± 0.5
CC1C=CC1(N)N>>CC1C=CC1=N.N,57.4 ± 0.5,+10.9 ± 0.5
CC1C=CC1(N)N>>CC1=C[CH-]C1(N)[NH3+],69.3 ± 0.5,+64.0 ± 0.5
CC1C=CC1(N)N>>C[C@@H]1C[C@@H]2N[C@]12N,82.5 ± 0.5,+8.7 ± 0.5
C[C@@H]1C[C@H](O)S[C@H]1O>>C[C@H](CC=O)[C@H](O)S,49.5 ± 0.6,+8.3 ± 0.6
C[C@@H]1C[C@H](O)S[C@H]1O>>C[C@@H](C=O)C[C@H](O)S,50.2 ± 0.6,+8.1 ± 0.6
C[C@@H]1C[C@H](O)S[C@H]1O>>C[C@H](/C=C/O)[C@H](O)S,62.3 ± 0.6,+16.7 ± 0.6
C[C@@H]1C[C@H](O)S[C@H]1O>>C[C@@H]1C=CS[C@H]1O.O,67.0 ± 0.6,+10.3 ± 0.6
C[C@@H]1C[C@H](O)S[C@H]1O>>CC1=CSC(O)C1.O,69.5 ± 0.6,+8.6 ± 0.6
C[C@@H]1C[C@H](O)S[C@H]1O>>CC(CO)CC(O)=S,72.7 ± 2.1,+2.2 ± 0.6
C[C@@H]1C[C@H](O)S[C@H]1O>>CC(CCO)C(O)=S,74.2 ± 2.1,+2.5 ± 0.6
C[C@@H]1C[C@H](O)S[C@H]1O>>CC(C)C(O)SC=O,89.5 ± 0.6,+2.2 ± 0.6
NC(C=O)C=S.SC1=C2CN2O1>>N[C@@H](C=S)[C@@H](O)[C@]12CN1OC2=S,-6.6 ± 0.8,-74.6 ± 0.8
NC(C=O)C=S.SC1=C2CN2O1>>N[C@@H](C=S)[C@@H](O)[C@@]12CN1OC2=S,-6.2 ± 0.8,-76.6 ± 0.8
CCC(C)(CBr)C(C)=C=NC>>CC#CNC.CC/C(C)=C\Br,70.0 ± 0.8,+37.0 ± 0.8
CCC(C)(CBr)C(C)=C=NC>>C=C(CC)C(C)=C=NC.CBr,81.9 ± 2.2,+20.1 ± 0.8